Addition: 7 computed examples (gas phase, no zero-point energy; relative to separate molecules; closed-shell steps only; from a machine-learned potential)

(reaction energy, barrier; kJ/mol)
- CC1C=C(Br)C1.[SiH3]/C=C/C=S → C[C@@H]1C=C(Br)[C@H]1SC/C=C/[SiH3]: -81 ± 3, 87 ± 3
- NC([SiH3])=C=S.SCC1C[SiH2]1 → N/C([SiH3])=C\S[Si@@H]1C[C@H]1CS: -215 ± 3, 97 ± 3
- C=CC(C)N=S.CO/C=C\BO → CO/C=C\B(O)[C@@H](C)[C@H](C)N=S: -146 ± 9, 111 ± 9
- C=C=C=C(C)S.C=NPCCN → C=NP(CCN)C(C)=C=C(C)S: -161 ± 4, 114 ± 9
- C/C=C(/C)PS.CC=C=C(C)P → CC#C[C@@](C)(P)[C@@H](C)[C@@H](C)PS: -68 ± 4, 158 ± 4
- C=COCBr.ClC1C=CO1 → ClC1=CC(CCOCBr)O1: -123 ± 3, 163 ± 9
- C/C=N/N.NC1C=NNC1 → C[C@@H](N=N)[C@H]1NNC[C@H]1N: -34 ± 3, 172 ± 3